Computed reactions and their energies (gas phase, electronic energies; products apart; closed-shell steps only; ±0.7 kcal/mol)

N#CC(=O)[C:2]1(C=[CH2:1])CC[C:3]1=[CH2:4] → N#CC(=O)/[C:2](=C/[CH3:1])CC[C:3]#[CH:4] (rearrangement): broken C2–C3, C4–H5; formed C1–H5; energy change 1.1 kcal/mol

C=CC1([C:1](C#N)=[O:2])C[CH2:3]C1=[CH2:4] → C=C[C@@]12C[CH:3]=C1[CH2:4][O:2][C@H:1]2C#N (rearrangement): broken C3–H5; formed C1–H5, O2–C4; energy change 17.0 kcal/mol

C=CC1(C(=O)[C:1]#[N:2])C[CH2:3]C1=[CH2:4] → C=CC12C[CH:3]=C1[CH2:4][C:1](=[NH:2])C2=O (rearrangement): broken C3–H5; formed C1–C4, N2–H5; energy change 6.2 kcal/mol

---

CC(=O)[CH2:3][C@@H:2]1[C@@H](CC#N)[NH:1]1 → CC(=O)/[CH:3]=[CH:2]/C(CC#N)[NH2:1] (rearrangement): broken N1–C2, C3–H4; formed N1–H4; energy change -10.8 kcal/mol

CC(=O)C[C@@H]1[C@@H:1]([CH2:3]C#N)[NH:2]1 → CC(=O)CC(/[CH:1]=[CH:3]/C#N)[NH2:2] (rearrangement): broken C1–N2, C3–H4; formed N2–H4; energy change -9.9 kcal/mol

C[C:2](C[C@@H]1[C@@H](CC#N)[NH:1]1)=[O:3] → C[C@:2]1([OH:3])C[C@@H]2[C@@H](CC#N)[N:1]21 (rearrangement): broken N1–H4; formed N1–C2, O3–H4; energy change 16.8 kcal/mol

CC([CH2:1][C@H]1N[C@@H]1CC#N)=[O:2] → C/C(=[CH:1]/[C@H]1N[C@@H]1CC#N)[OH:2] (rearrangement): broken C1–H3; formed O2–H3; energy change 5.9 kcal/mol

CC(=O)C[C@H]1[C@H:1]([CH2:3]C#N)[NH:2]1 → CC(=O)CC1[CH:1]=[N:2]1.N#C[CH3:3] (fragmentation): broken C1–C3, N2–H4; formed C3–H4; energy change 31.7 kcal/mol